Calculated reaction energies (electronic energies, gas phase; products apart; closed-shell steps only; from a machine-learned potential)

reaction, reaction energy (kcal/mol)
CCC1=CC(C)=C2CCC12O>>CCC12C=C(C)C(=C1O)CC2  45.8 ± 0.5
CCC1=CC(C)=C2CCC12O>>CC[C@@H]1C=C(C)C2=CC[C@]21O  7.6 ± 0.5
C=C=C(N)C(=C)SCN>>C=C1CC(SCN)=C1N  -13.2 ± 0.6
C=C=C(N)C(=C)SCN>>C=C=C(N)C(C)=S.C=N  14.3 ± 0.7
C=C=C(N)C(=C)SCN>>C=C=C(N)C(=C)S.C=N  22.5 ± 0.6
NC1(Cl)SS1>>NC(Cl)=S=S  -9.5 ± 0.4
NC1(Cl)SS1>>NC(=S)SCl  -18.0 ± 0.4
NC1(Cl)SS1>>S=C(Cl)[NH2+][S-]  30.6 ± 0.4
C=C(O)COC(C)C>>CC(=O)COC(C)C  -10.0 ± 0.3
C=C(O)COC(C)C>>C=C(O)CO.C=CC  18.7 ± 0.3
C=C(O)COC(C)C>>C[C@@H]1C[C@@](C)(O)CO1  -15.9 ± 0.3
C=C(O)COC(C)C>>C=C=O.COC(C)C  18.7 ± 0.3
CC1(O)C=C(S)OCC1>>CC(O)(C=C=S)CCO  18.9 ± 0.6
CC1(O)C=C(S)OCC1>>C/C(O)=C/C(=O)S.C=C  7.4 ± 0.7
CC1(O)C=C(S)OCC1>>CC1(O)CCOC(=S)C1  -6.7 ± 0.6
CC1(O)C=C(S)OCC1>>C/C(O)=C\C(=O)S.C=C  16.2 ± 0.6
CC1(O)C=C(S)OCC1>>CC1=CC(O)(S)OCC1  -1.7 ± 0.6
CC1(O)C=C(S)OCC1>>C[C@@]12CCO[C@@](S)(C1)O2  11.7 ± 0.6
CC1(O)C=C(S)OCC1>>C=CC(C)(O)CC(=O)S  -2.2 ± 0.6
CC1(O)C=C(S)OCC1>>C=CC(C)(O)/C=C(\O)S  17.7 ± 0.6
CC1(O)C=C(S)OCC1>>CCO/C(S)=C\C(C)=O  9.4 ± 0.6
COC[C@@H]1C=C[C@H](N)[C@@H](F)O1>>COCC1C=CC(N)=CO1.F  15.7 ± 0.8
COC[C@@H]1C=C[C@H](N)[C@@H](F)O1>>COC[C@H]1O[C@H](F)[C@@H]2C[C@H]1N2  11.9 ± 0.8
OCCc1cccc2ccccc12>>C1=CC2=CC=C[C@@H]3OCCC(=C1)[C@@H]23  39.0 ± 0.5
CSC(=O)OC(C)(C)ON>>C=C(C)ON.CSC(=O)O  19.0 ± 0.7
CSC(=O)OC(C)(C)ON>>CSC1(O)NOC(C)(C)O1  8.0 ± 0.7
CSC(=O)OC(C)(C)ON>>C=C(C)OC(=O)SC.NO  24.8 ± 0.7